Isomers by computed energy, kJ/mol (gas phase, no zero-point energy; best shapes found; machine-learned potential, ±2 kJ/mol)

O=C=NC/C=C/Br  0
O=C=N[C@H]1C[C@@H]1Br  28
C=CC(Br)OC#N  110
N#CO[C@H]1C[C@@H]1Br  144